Computed reactions, easiest found (gas phase, no zero-point energy; products apart, ions in contact; closed-shell steps only)

reaction, barrier, reaction energy (kcal/mol)
CS(=O)CC(=S)OCCC#N -> C=C(S)OCCC#N.C=S=O | 42.5 ± 0.8 | 29.7 ± 0.8
CS(=O)CC(=S)OCCC#N -> C[S+](O)/C=C(/[S-])OCCC#N | 42.8 ± 0.8 | 12.0 ± 0.8
CS(=O)CC(=S)OCCC#N -> C[S+](O)/C=C(\[S-])OCCC#N | 43.0 ± 0.8 | 12.3 ± 0.8
CS(=O)CC(=S)OCCC#N -> [CH2-][S+](O)CC(=S)OCCC#N | 51.6 ± 0.8 | 28.1 ± 0.8
CS(=O)CC(=S)OCCC#N -> [CH2-][S+]1CC(S)(OCCC#N)O1 | 59.2 ± 0.8 | 31.2 ± 0.8
CS(=O)CC(=S)OCCC#N -> CS(=O)/C=C(/S)OCCC#N | 59.9 ± 0.8 | 15.6 ± 0.8
CS(=O)CC(=S)OCCC#N -> CS(=O)C1SC1OCCC#N | 72.9 ± 0.8 | 13.2 ± 0.8
CS(=O)CC(=S)OCCC#N -> CS(=O)CC(=S)OCC=C=N | 91.9 ± 0.8 | 25.9 ± 0.8
CC(=O)COC(C)=S -> CC1=COC(C)(S)O1 | 46.1 ± 0.6 | 10.9 ± 0.6
CC(=O)COC(C)=S -> CC(=O)CSC(C)=O | 48.1 ± 0.6 | -13.5 ± 0.6
CC(=O)COC(C)=S -> C=C1COC(C)(S)O1 | 51.7 ± 0.6 | 11.3 ± 0.6
CC(=O)COC(C)=S -> C=C(C)OSC(C)=O | 54.8 ± 2.1 | 18.1 ± 0.6
CC(=O)COC(C)=S -> C=C(S)OCC(C)=O | 64.9 ± 0.6 | 17.2 ± 0.6
CC(=O)COC(C)=S -> CC(=S)O/C=C(\C)O | 68.4 ± 0.6 | 12.2 ± 0.6
CC(=O)COC(C)=S -> CC1(S)CC(=O)CO1 | 76.7 ± 0.6 | -2.2 ± 0.6
CC(=S)OCBr -> C=O.CC(=S)Br | 50.0 ± 0.4 | 23.3 ± 0.4
CC(=S)OCBr -> CC(=O)SCBr | 51.5 ± 0.4 | -12.4 ± 0.4
CC(=S)OCBr -> C=C(S)OCBr | 64.1 ± 0.4 | 15.8 ± 0.4
CC(=S)OCBr -> CC=S.O=CBr | 73.9 ± 0.4 | 16.6 ± 0.4
CC(=S)OCBr -> C[C]S.O=CBr | 78.4 ± 0.5 | 63.2 ± 0.4
C#CCC(=S)OCCO -> C#CCC1(S)OCCO1 | 40.0 ± 0.6 | -0.5 ± 0.6
C#CCC(=S)OCCO -> C#CCC(=O)S.C=CO | 48.5 ± 0.6 | 9.8 ± 0.6
C#CCC(=S)OCCO -> C#C/C=C(/S)OCCO | 58.3 ± 0.6 | 11.4 ± 0.6
C#CCC(=S)OCCO -> OCCOC1C=C=CS1 | 66.2 ± 0.6 | 41.6 ± 2.1
C#CCC(=S)OCCO -> C=C=CC(=S)OCCO | 76.3 ± 0.6 | -1.9 ± 0.6
C#CCC(=S)OCCO -> C#CCC(=S)OC=C.O | 80.3 ± 0.6 | 14.4 ± 0.6
C#CCC(=S)OCCO -> C#CCC1OCCOS1 | 84.9 ± 2.1 | 15.5 ± 0.6
COC(=S)Cc1ccc(F)cc1 -> C=O.Fc1ccc(CC=S)cc1 | 80.6 ± 0.8 | 28.9 ± 0.8
COC(=S)Cc1ccc(F)cc1 -> COC(=S)/C=C1/C=CC(F)=CC1 | 97.4 ± 0.9 | 26.1 ± 0.8
OB(O)COC(=S)COc1ccccc1 -> OCB(O)O.S=C=COc1ccccc1 | 84.2 ± 1.1 | 36.6 ± 1.1
CCOC(=S)CBr -> C=C.O=C(S)CBr | 47.5 ± 0.5 | 18.2 ± 0.5
CCOC(=S)CBr -> CCSC(=O)CBr | 49.7 ± 0.5 | -10.8 ± 0.5
CCOC(=S)CBr -> C=C(OCC)SBr | 57.2 ± 2.1 | 13.5 ± 0.5
CCOC(=S)CBr -> C=C.OC(=S)CBr | 65.9 ± 0.5 | 19.5 ± 0.5
CCOC(=S)CBr -> CCO.S=C=CBr | 77.4 ± 0.5 | 38.8 ± 0.5
CCOC(=S)CBr -> CC=O.S[C]CBr | 88.2 ± 0.5 | 62.5 ± 0.5
COC(=S)CCC(C)=O -> COC1=CCC(C)(O)S1 | 42.7 ± 0.6 | 8.6 ± 0.6
COC(=S)CCC(C)=O -> COC1(S)CC=C(C)O1 | 47.6 ± 0.7 | 12.8 ± 0.6
COC(=S)CCC(C)=O -> C=C1CCC(S)(OC)O1 | 52.8 ± 0.6 | 13.3 ± 0.6
COC(=S)CCC(C)=O -> C=C(C)OSC(=C)OC | 64.9 ± 0.6 | 47.5 ± 0.6
COC(=S)CCC(C)=O -> CO/C(S)=C/CC(C)=O | 68.1 ± 0.6 | 16.0 ± 0.6
COC(=S)CCC(C)=O -> COC(=S)C/C=C(/C)O | 70.4 ± 0.6 | 7.5 ± 0.6
COC(=S)CCC(C)=O -> C=C(O)CCC(=S)OC | 77.8 ± 0.6 | 11.8 ± 0.6
CSCC(=S)OCB(O)O -> C=C(S)OCB(O)O.C=S | 50.4 ± 0.7 | 42.0 ± 0.7
CSCC(=S)OCB(O)O -> CSCC(=S)OB(O)CO | 70.2 ± 0.7 | 12.0 ± 0.7
CSCC(=S)OCB(O)O -> CB(O)O.CSC1SC1=O | 72.7 ± 2.1 | 20.6 ± 0.7
CSCC(=S)OCB(O)O -> CSC=C=S.OCB(O)O | 74.7 ± 0.7 | 35.1 ± 0.7
CSCC(=S)OCB(O)O -> CSCC=S.O=CB(O)O | 75.6 ± 2.1 | 27.3 ± 0.7
CSCC(=S)OCB(O)O -> C=C=S.CSOCB(O)O | 85.8 ± 0.7 | 49.2 ± 0.7
CSCC(=S)OCB(O)O -> CSCC1OCB(O)OS1 | 94.5 ± 0.7 | 24.8 ± 0.7
FCC(=S)OCS -> C=S.O=C(S)CF | 28.9 ± 0.5 | 14.7 ± 0.5
FCC(=S)OCS -> FCC1(S)OCS1 | 51.6 ± 0.5 | 13.0 ± 0.5
FCC(=S)OCS -> C=S.OC(=S)CF | 53.4 ± 0.5 | 17.9 ± 0.5
FCC(=S)OCS -> F/C=C(/S)OCS | 62.6 ± 0.5 | 18.3 ± 0.5
FCC(=S)OCS -> FCC1OCSS1 | 66.8 ± 2.1 | -5.4 ± 0.5
CC(C)(C)CC(=S)OC[N+](=O)[O-] -> C=O.CC(C)(C)CC(=S)ON=O | 59.5 ± 0.8 | 22.6 ± 0.8
CC(C)(C)CC(=S)OC[N+](=O)[O-] -> CC(C)(C)CC(=S)OCON=O | 62.1 ± 0.8 | -1.7 ± 0.8
CC(C)(C)CC(=S)OC[N+](=O)[O-] -> CC(C)(C)CC(OCN=O)=S=O | 63.7 ± 2.2 | 15.2 ± 0.8
CC(C)(C)CC(=S)OC[N+](=O)[O-] -> C=O.CC(C)(C)C=C=S.O=NO | 70.3 ± 0.8 | 44.3 ± 0.8
CC(C)(C)CC(=S)OC[N+](=O)[O-] -> CC(C)(C)CC(=S)O/C=[N+](\[O-])O | 74.4 ± 0.8 | 17.7 ± 0.8
CC(C)(C)CC(=S)OC[N+](=O)[O-] -> C=O.CC(C)(C)CC#[S+].O=N[O-] | 84.8 ± 2.2 | 74.9 ± 2.2
OB(O)CC(=S)OCCCl -> C=C=S.OB(O)OCCCl | 43.0 ± 0.7 | 9.8 ± 0.7
OB(O)CC(=S)OCCCl -> C=C(S)OCCCl.O=BO | 45.1 ± 0.7 | 45.1 ± 0.7
OB(O)CC(=S)OCCCl -> C=CCl.O=C(S)CB(O)O | 49.5 ± 0.7 | 13.1 ± 0.7
OB(O)CC(=S)OCCCl -> O[B-](O)=CC(=[SH+])OCCCl | 55.5 ± 0.7 | 10.9 ± 0.7
OB(O)CC(=S)OCCCl -> C=COC(=S)CB(O)O.Cl | 66.5 ± 0.7 | 20.0 ± 0.7
OB(O)CC(=S)OCCCl -> C=CCl.OB(O)CC(O)=S | 74.6 ± 0.7 | 15.9 ± 0.7